Partners for N#CCCN: lowest computed barriers found (electronic energies, gas phase; relative to separate molecules; ±2 kJ/mol)

| partner | products | barrier (kJ/mol) | reaction energy (kJ/mol) |
|---|---|---|---|
| hydrogen fluoride | N=C(F)CCN | 186 | -12 |
| 2-methoxybutadiene | C=C=C(CC(=N)CCN)OC | 201 | +48 |
| methyl azide | Cn1nnnc1CCN | 105 | -119 |
| phosphaethene | CPN=C=CCN | 115 | -27 |
| methylborane | CBN=CCCN | 24 | -156 |
| ethanol | CCOC(=N)CCN | 219 | -46 |
| isoprene | CC1=CCC(CCN)=NC1 | 132 | -89 |
| formonitrile oxide | NCCc1ncno1 | 61 | -225 |
| methanethiol | CSC(=N)CCN | 207 | -41 |
| vinyl alcohol | N=C(CC=O)CCN | 97 | -57 |